[3+2] cycloaddition, calculated (gas phase, electronic energies; relative to separate molecules; ±4 kJ/mol)

barrier in kJ/mol
C=C/C=C/OC.[N-]=[N+]=NC(=O)CCC(=O)O>>C=C[C@@H]1N=NN(C(=O)CCC(=O)O)[C@H]1OC  92
[N-]=[N+]=NC(=O)C[SiH3].c1ccoc1>>O=C(C[SiH3])N1N=N[C@@H]2OC=C[C@@H]21  130
C=CN(C)C.CC(=O)N=[N+]=[N-]>>CC(=O)N1CC(N(C)C)N=N1  111
CN=[N+]=[N-].COc1ccc(CC(=O)N=[N+]=[N-])cc1>>COC1=CC=C(CC(=O)N=[N+]=[N-])[C@@H]2[C@H]1N=NN2C  141